Loss of water, calculated (gas phase, electronic energies; products apart; closed-shell steps only; from a machine-learned potential)

(barrier, reaction energy; kJ/mol)
NSSCNO → N=CSSN.O: 236 ± 2, -117 ± 2
O[C@H]1C[C@@](O)(S)BNP1 → O.OC1(S)BNP=CC1: 256 ± 3, +19 ± 3
C[SiH](C)SC(C)(Cl)CCO → C=CC(C)(Cl)S[SiH](C)C.O: 291 ± 3, +51 ± 3
C=CCCCC(C)O → C=CCCCC=C.O: 294 ± 1, +62 ± 1
O[C@H]1C[C@@](O)(S)BNP1 → O.OC1(S)BNPC=C1: 300 ± 3, +46 ± 3